Calculated barriers (gas phase, no zero-point energy; machine-learned potential)

C[C@H](Cl)C#C[C@@]1(Br)CO1
1. CC(Cl)C#CC(=O)CBr; Ea = 175 ± 3 kJ/mol
2. C[C@H](Cl)C#C[C@H](Br)C=O; Ea = 207 ± 9 kJ/mol
3. Br.CC(Cl)=C=C=C1CO1; Ea = 215 ± 3 kJ/mol  (loss of hydrogen bromide)
4. C=CC#CC1(Br)CO1.Cl; Ea = 236 ± 3 kJ/mol  (loss of hydrogen chloride)
5. CC(Cl)C1=C=C(Br)CO1; Ea = 249 ± 3 kJ/mol  ([1,3] shift of a group)
6. CC(Cl)=C=C=C(Br)CO; Ea = 267 ± 3 kJ/mol